[1,3] hydrogen shift: 10 computed examples (gas phase, electronic energies; closed-shell steps only; ±0.02 eV)

(barrier; eV)
S=C1NC2C=C2BO1 → SC1=NC2C=C2BO1: 1.55
NC1=NCCCC1=O → N=C1NCCCC1=O: 2.17
CN1C=C=CC(O)=C1 → CN1C=C=CC(=O)C1: 2.90
CC(N)C=C=C=C=O → CC([NH3+])C#CC#C[O-]: 2.26
CC(C)(S)/C(Br)=C\S → CC(C)(S)C(Br)C=S: 2.48
CC1(O)CC(=O)CO1 → CC1(O)C=C(O)CO1: 3.41
CC/C=C(\F)PC → CCC/C(F)=P/C: 2.57
C=C(O)C(C)(Cl)COC → COCC(C)(Cl)C(C)=O: 2.61
C=C(N)C(=N)NC → C=C(N)/C(N)=N\C: 2.14
CC(N)C#CC(N)=O → CC(N)C#CC(=N)O: 2.00